Isomers, calculated energies in kcal/mol (gas phase, no zero-point energy; best shapes found; from a machine-learned potential)

CC1=[NH+]C[SiH]([O-])P1C  0.0
CC(=N)P(C)[SiH]1CO1  23.7 ± 0.6
CC(=N)P(C)[SiH2]C=O  32.9 ± 0.6
CC(=N)P(C)[Si-]1C[OH+]1  48.2 ± 0.6

CC1(Cl)CNSC1  0.0
C[C@@H]1CSN[C@@H]1Cl  2.1 ± 0.5
ClCC1CNSC1  4.2 ± 0.5
CC(Cl)(C=S)CN  8.0 ± 0.5

O=C(O)CCC(=O)S  0.0
O=C(O)CCC(O)=S  2.1 ± 0.6
O=C1CCC(O)(S)O1  7.9 ± 0.6
O=C1CCC(O)(O)S1  8.2 ± 0.6
OC1(O)CCC(=S)O1  13.1 ± 0.6
OC1=CCC(O)(O)S1  28.4 ± 0.6
OC(=S)CC=C(O)O  29.2 ± 0.6

C=NNC1=NC=CCC1=O  0.0
C=N/N=C1\N=CCC=C1O  4.5 ± 0.7
C=N/N=C1\N=CCCC1=O  7.3 ± 0.7
C=C/C=N\C(C=O)=N/N=C  26.1 ± 0.7
C#[N+][N-]C1=NCCCC1=O  27.9 ± 0.7
O=C1CCC2CN=NC1=N2  48.6 ± 0.7
C=[N+]=NC1=NCCC=C1[O-]  57.5 ± 2.1

C/C=C/C(=S)CC(=O)OC  0.0
C=C/C=C(\S)CC(=O)OC  3.1 ± 0.7
COC(=O)/C=C(\S)C1CC1  8.7 ± 0.7
COC(=O)CC(=S)C1CC1  9.0 ± 0.7
COC(=O)/C=C(/S)C1CC1  11.3 ± 0.7
COC(=O)CC(S)=C1CC1  23.0 ± 0.7
CO/C(O)=C\C(=S)C1CC1  29.4 ± 0.7

CC(C)(C)CC(=S)Br  0.0
CC(C)(C)C(=S)CBr  2.4 ± 0.6
CC(C)(C)/C=C(\S)Br  7.7 ± 0.6
CC(C)(C)/C=C(/S)Br  8.6 ± 0.6